[1,4] hydrogen shift, calculated (gas phase, electronic energies; closed-shell steps only; machine-learned potential)

barrier, reaction energy in kcal/mol
C=CC([O-])OO | C=CC(O)O[O-] | 7.0 ± 0.2 | 4.8 ± 0.2
C=C=C(N)[SiH](O)P | C=CC(=[NH2+])[SiH]([O-])P | 38.0 ± 0.5 | 15.2 ± 0.5
CC=C=CSCCC | C/C=C/[CH-]/[S+]=C\CC | 42.0 ± 0.6 | 15.7 ± 0.6
CN(N)/C(Br)=C/O | C[N+](=N)[C-](Br)CO | 43.9 ± 0.5 | 13.1 ± 0.5
C=C1NCOCC1O | CC1=[NH+]COCC1[O-] | 46.8 ± 0.6 | 37.5 ± 0.6
C=C(C=S)N(F)NCF | CC(=C\[S-])/[N+](F)=N/CF | 58.1 ± 0.7 | 9.2 ± 0.6
CC/C=C(/C)O[SiH2]C | CCC/C(C)=[O+]\[SiH-]C | 58.4 ± 0.6 | 47.0 ± 0.6
C=CC(=S)C(=C)C1CN1 | C=C/C([S-])=C(\C)C1C=[NH+]1 | 67.2 ± 2.1 | 55.5 ± 2.1
C=CC(=S)C(=C)C1CN1 | C=C/C([S-])=C(/C)C1C=[NH+]1 | 67.6 ± 2.1 | 45.6 ± 2.1
C/C(Br)=C(\F)SO | CC(Br)C(F)=S=O | 71.4 ± 2.1 | -1.2 ± 0.5
C=C1OCNC1=N | Cc1oc[nH+]c1[NH-] | 77.7 ± 0.6 | 21.7 ± 0.5
C=C1NCC1CCl | CC1=[NH+][CH-]C1CCl | 80.8 ± 0.5 | 38.6 ± 0.5